[1,2] hydrogen shift: 6 computed examples (electronic energies, gas phase; closed-shell steps only; ±3 kJ/mol)

(barrier, reaction energy; kJ/mol)
CN(C#CO)CN>>C[N+](=C=C[O-])CN  223  -38
C=C(C(=O)F)C1=NNC1>>C=C(C(=O)F)[C-]1CN=[NH+]1  279  +77
CC1=C(CO)CC=NN1>>CC1=C(CO)CC=[NH+][N-]1  260  +77
CO[C@@]1(N)C=C[C@H](N)C1=S>>CO[C@@]1(N)C=CC(=[NH2+])[C@@H]1[S-]  120  +25
CC(C)=C(C)C(F)N=O>>CC(C)=C(C)/C(F)=[NH+]\[O-]  206  -21
NOC1=COC=C=C1F>>NOc1c[o+][c-]cc1F  291  +1